Loss of acetylene, calculated (gas phase, electronic energies; products apart; closed-shell steps only; machine-learned potential, ±2 kJ/mol)

barrier, reaction energy in kJ/mol
C#CC(N)(S)C=C | C#C.C=C=C(N)S | 281 | +142
C#CC(CCC)NC | C#C.CCC/C=N\C | 280 | +95
C#CC(N)(S)C=C | C#C.C=CC(=N)S | 293 | +55
C#CC(N)(S)C=C | C#C.C=CC(N)=S | 264 | +10